Calculated reactions (electronic energies, gas phase; products apart; closed-shell steps only; from a machine-learned potential)

reactant: C[C:1]1([OH:2])C[CH2:3]C(Cl)=C1CCl
product: C[C:1]1=C(CCl)C(Cl)=[CH:3]C1.[OH2:2]
bonds: broken C1–O2, C3–H4; formed O2–H4
reaction energy: 0.54 ± 0.03 eV
barrier: 2.73 ± 0.03 eV

reactant: C[C:1]1([OH:2])C(CCl)=C(Cl)C[CH2:3]1
product: C[C:1]1=[CH:3]CC(Cl)=C1CCl.[OH2:2]
bonds: broken C1–O2, C3–H4; formed O2–H4
reaction energy: 0.50 ± 0.03 eV
barrier: 2.80 ± 0.03 eV

reactant: ClCC1=C(Cl)CC[C:2]1([CH3:1])[OH:3]
product: ClCC1=C(Cl)CC[C:2]1=[CH2:1].[OH2:3]
bonds: broken C1–H4, C2–O3; formed O3–H4
reaction energy: 0.57 ± 0.03 eV
barrier: 2.85 ± 0.03 eV

reactant: CC1([OH:1])CC[C:2](Cl)=[C:3]1CCl
product: C[C@@]12CC[C@@H:2](Cl)[C@:3]1(CCl)[O:1]2
bonds: broken O1–H4; formed O1–C3, C2–H4
reaction energy: 0.36 ± 0.03 eV
barrier: 3.25 ± 0.03 eV

reactant: C[C:1]1([OH:2])CCC(Cl)=[C:3]1CCl
product: C[C:1](CC/C(Cl)=[CH:3]/CCl)=[O:2]
bonds: broken C1–C3, O2–H4; formed C3–H4
reaction energy: 0.30 ± 0.03 eV
barrier: 3.65 ± 0.03 eV

reactant: C[C:1]1([OH:2])C(CCl)=C(Cl)C[CH2:3]1
product: C[C:1](/C(CCl)=C(/Cl)C[CH3:3])=[O:2]
bonds: broken C1–C3, O2–H4; formed C3–H4
reaction energy: 0.31 ± 0.03 eV
barrier: 3.71 ± 0.03 eV

reactant: C=C1[O:1][C:2]12NC2=C=C=O
product: C=C([O-:1])[C:2]1=[NH+]C1=C=C=O
bonds: broken O1–C2
reaction energy: 0.42 ± 0.09 eV
barrier: 0.84 ± 0.03 eV

reactant: C=C1O[C:1]12C(=[C:3]=C=O)[NH:2]2
product: C=C1O[C:1]12C(=[NH:2])[C:3]2=C=O
bonds: broken C1–N2; formed C1–C3
reaction energy: -0.32 ± 0.03 eV
barrier: 1.21 ± 0.03 eV

reactant: Br[CH:1]1C2=C(C2)[O:2]1
product: Br/[CH:1]=C1\CC1=[O:2]
bonds: broken C1–O2
reaction energy: -2.94 ± 0.02 eV
barrier: 0.46 ± 0.03 eV

reactant: F/C(=C1\C(Br)CC[O:3][NH:2]1)[OH:1]
product: FC(C(C(Br)CC[OH:3])=[NH:2])=[O:1]
bonds: broken O1–H4, N2–O3; formed O3–H4
reaction energy: -2.02 ± 0.03 eV
barrier: 1.07 ± 0.03 eV

reactant: O/[C:1](F)=C1/C(Br)C[CH2:4][O:3][NH:2]1
product: O[C@H:1](F)C([C@H](Br)C[CH:4]=[O:3])=[NH:2]
bonds: broken N2–O3, C4–H5; formed C1–H5
reaction energy: -1.86 ± 0.03 eV
barrier: 1.20 ± 0.03 eV

reactant: F/C(=C1/NOCC[CH:2]1[Br:3])[OH:1]
product: FC(C1=[CH:2]CCON1)=[O:1].[BrH:3]
bonds: broken O1–H4, C2–Br3; formed Br3–H4
reaction energy: -0.31 ± 0.03 eV
barrier: 1.36 ± 0.03 eV

reactant: O/[C:1](F)=C1/C(Br)CC[O:3][NH:2]1
product: O[C@@:1]1(F)C(=[NH:2])[C@H](Br)CC[O:3]1
bonds: broken N2–O3; formed C1–O3
reaction energy: -2.23 ± 0.03 eV
barrier: 1.68 ± 0.09 eV

reactant: O/C(F)=C1\NOC[CH2:1][CH:2]1[Br:3]
product: O/C(F)=C1\NOC[CH:1]=[CH:2]1.[BrH:3]
bonds: broken C1–H4, C2–Br3; formed Br3–H4
reaction energy: 0.77 ± 0.03 eV
barrier: 1.93 ± 0.03 eV

reactant: BrC1CCON/C1=[C:2](\[OH:1])[F:3]
product: BrC1CCONC1=[C:2]=[O:1].[FH:3]
bonds: broken O1–H4, C2–F3; formed F3–H4
reaction energy: 0.58 ± 0.03 eV
barrier: 2.23 ± 0.03 eV

reactant: C[CH:2](C#[CH:1])[C:3]1=[N:4][CH2:5]1
product: C[CH:2]=C=[CH:1][CH2:5][C:3]#[N:4]
bonds: broken C2–C3, N4–C5; formed C1–C5
reaction energy: -1.84 ± 0.02 eV
barrier: 1.47 ± 0.02 eV

reactant: C[CH:3](C1=NC1)[C:2]#[CH:1]
product: C[C:3]1(C2=NC2)[CH:1]=[CH:2]1
bonds: broken C3–H4; formed C1–C3, C2–H4
reaction energy: 0.64 ± 0.02 eV
barrier: 2.96 ± 0.02 eV

reactant: C/[CH:1]=[CH:2]/C(CBr)[C:3](C)=[S:4]
product: C[C@H:1]1[C@H:2]2[C@@H](CBr)[C@@:3]2(C)[S:4]1
bonds: formed C1–S4, C2–C3
reaction energy: 0.38 ± 0.03 eV
barrier: 2.16 ± 0.09 eV

reactant: C/C=C/[CH:1](C(C)=S)[CH2:2][Br:3]
product: C/C=C/[C:1](C(C)=S)=[CH2:2].[BrH:3]
bonds: broken C1–H4, C2–Br3; formed Br3–H4
reaction energy: 0.77 ± 0.03 eV
barrier: 2.46 ± 0.03 eV

reactant: C/C=[CH:1]/[CH:2](C(C)=S)[CH2:3][Br:4]
product: C/C=[CH:1]/[CH2:3][CH:2](C(C)=S)[Br:4]
bonds: broken C1–C2, C3–Br4; formed C1–C3, C2–Br4
reaction energy: -0.02 ± 0.03 eV
barrier: 2.53 ± 0.03 eV

reactant: C/[CH:1]=[CH:2]/C(CBr)C([CH3:3])=[S:4]
product: C[C@@H:1]1[CH2:2][C@@H](CBr)C(=[CH2:3])[S:4]1
bonds: broken C3–H5; formed C1–S4, C2–H5
reaction energy: -0.70 ± 0.03 eV
barrier: 2.67 ± 0.03 eV